Computed reactions and their energies (electronic energies, gas phase; reactants and products apart; closed-shell steps only; machine-learned potential, ±0.7 kcal/mol)

reaction, reaction energy (kcal/mol)
O=C[C@H]1C(=O)[C@H]2C[C@@H]1C=N2 -> O=C1/C(=C\O)[C@H]2C=N[C@@H]1C2 | -0.4
O=C[C@H]1C(=O)[C@H]2C[C@@H]1C=N2 -> O=C[C@H]1C(=O)[C@H]2C[C@@H]1[C]N2 | 32.7
CC1BCC=C1.NC1NCN1 -> CN[C@H](N)NB1CC=C[C@H]1C | -69.1
CC1BCC=C1.NC1NCN1 -> C[C@H]1BC[C@H](N2CN[C@@H]2N)C1 | -21.7
C=C(C)OC(=C)CNC -> C=C1CN(C)C(C)(C)O1 | -20.1
C=C(C)OC(=C)CNC -> C#CC.CNCC(C)=O | 16.6
C=C(C)OC(=C)CNC -> C#CCNC.CC(C)=O | 17.9
C=C(C)OC(=C)CNC -> C=C=C.CNCC(C)=O | 18.0
C=C(C)OC(=C)CNC -> C#CC.C=C(O)CNC | 28.9
C=C(C)OC(=C)CNC -> C=C(O)CNC.C=C=C | 30.2
C=C(C)OC(=C)CNC -> C=C(C)O.C=C=CNC | 25.1
CC1=C(S)N(C)C(C)(O)C1 -> CN/C(S)=C(/C)CC(C)=O | 5.6
CC1=C(S)N(C)C(C)(O)C1 -> C/N=C(\S)C(C)CC(C)=O | -2.4
CC1=C(S)N(C)C(C)(O)C1 -> C[C@H]1C[C@](C)(O)N(C)C1=S | -21.9
CC1=C(S)N(C)C(C)(O)C1 -> Cc1cc(C)n(C)c1S.O | -5.6
CC1=C(S)N(C)C(C)(O)C1 -> C.CC1=C(S)N(C)C(=O)C1 | -4.3